Loss of acetaldehyde, calculated (gas phase, electronic energies; reactants and products apart; closed-shell steps only; from a machine-learned potential)

reaction energy, barrier in kcal/mol
C[C@H](O)N(O)C(=O)[C@@H]1CO1 → CC=O.O/N=C(/O)C1CO1: 22.8 ± 0.7, 27.5 ± 0.7
C=COC(O)(F)CCN → CC=O.NCCC(=O)F: -3.2 ± 0.6, 35.1 ± 0.6
C#CN(N)C(C)O → C=C=NN.CC=O: 0.0 ± 0.5, 35.3 ± 0.5
C=COC(C)(N)CC → C=C(N)CC.CC=O: 8.1 ± 0.6, 38.6 ± 0.6
C=COC(C)(N)CC → C/C=C(\C)N.CC=O: 8.1 ± 0.6, 39.0 ± 0.6
CO/C(C)=N/C(C)O → CC=O.COC(C)=N: 11.1 ± 0.6, 44.5 ± 0.6
C[C@H](O)N(O)C(=O)[C@@H]1CO1 → CC=O.O=C(NO)C1CO1: 12.3 ± 0.7, 50.6 ± 0.7
CC(=O)C(C)S.O=NPSCO → CC=O.CC=S.OCS/P=N\O: 14.5 ± 2.2, 60.7 ± 2.2
BNC/C(=C/C)C(C)O → BNC/C=C/C.CC=O: 14.0 ± 0.6, 85.9 ± 0.7
CC[C@](C)(C[C@@H](C)O)C1CC1 → CC=O.CCC(C)(C)C1CC1: 12.5 ± 0.4, 97.5 ± 0.5